Reactions found by calculation (electronic energies, gas phase; relative to separate molecules; closed-shell steps only; ±0.7 kcal/mol)

C[B:2]1CN[SiH2:3]1.OCC1N[NH:1]1 → C[BH:2]CN[SiH2:3][N:1]1NC1CO (two become one): broken N1–H4, B2–Si3; formed N1–Si3, H4–B2; energy change -37.0 kcal/mol; barrier 48.4 kcal/mol